Calculated reactions, lowest barriers found (gas phase, no zero-point energy; products apart; from a machine-learned potential)

reactant: C=C(C)C(F)(SC)C(C)=N
product: C=S.CC(=N)C(F)=C(C)C
barrier: 179 ± 3 kJ/mol
reaction energy: 98 ± 3 kJ/mol

reactant: C=C(C)C(F)(SC)C(C)=N
product: C=C(C)/C(F)=C(\C)N.C=S
barrier: 191 ± 3 kJ/mol
reaction energy: 111 ± 3 kJ/mol

reactant: C=C(C)C(F)(SC)C(C)=N
product: CS[C@@]1(F)[C@@]2(C)CN[C@]21C
barrier: 225 ± 9 kJ/mol
reaction energy: 95 ± 3 kJ/mol

reactant: C=C(C)C(F)(SC)C(C)=N
product: CSC1(F)C(=N)CC1(C)C
barrier: 262 ± 9 kJ/mol
reaction energy: -2 ± 3 kJ/mol

reactant: C=C(C)C(F)(SC)C(C)=N
product: C=C=N.CSC(F)=C(C)C
barrier: 282 ± 3 kJ/mol
reaction energy: 126 ± 3 kJ/mol

reactant: C=C(C)C(F)(SC)C(C)=N
product: C#CC.CS/C(F)=C(/C)N
barrier: 302 ± 3 kJ/mol
reaction energy: 158 ± 3 kJ/mol

reactant: C=C(C)C(F)(SC)C(C)=N
product: CSC1(F)C(C)=NC1(C)C
barrier: 345 ± 3 kJ/mol
reaction energy: 4 ± 3 kJ/mol

reactant: C=C(C)C(F)(SC)C(C)=N
product: CS[C@@]1(F)C(C)=NC[C@H]1C
barrier: 369 ± 3 kJ/mol
reaction energy: -68 ± 3 kJ/mol

reactant: C=C(C)C(F)(SC)C(C)=N
product: CS[C@@]1(F)C(C)=NC[C@@H]1C
barrier: 372 ± 3 kJ/mol
reaction energy: -72 ± 3 kJ/mol